Isomers, calculated energies in kcal/mol (gas phase, electronic energies; best shapes found; ±0.6 kcal/mol)

isomer,energy
C=COC(C)(P)C(C)=O,0.0
C/C(P)=C(/C)OCC=O,4.6
C=C1OCCOC1(C)P,4.8
C[C@]12OCCO[C@@]1(C)P2,4.9
C/C(P)=C(\C)OCC=O,5.2
C=C(OCCO)C(C)=P,7.0
C=C(P)C(=C)OCCO,12.7
C#CC(C)(P)OCCO,32.1

---

isomer,energy
CC[C@H]1CC[C@H](S)C1,0.0
CCC(C)CCC=S,14.5
CCC(CC)CC=S,15.0

---

isomer,energy
NC(=O)[C@H]1CC[C@H](CCO)C1,0.0
N=C(O)[C@H]1CC[C@H](CCO)C1,11.2
C=CC(C/C=C(/N)O)CCO,40.0

---

isomer,energy
CC(=O)OC/C=C(/C)Br,0.0
CC(=O)OC/C=C(\C)Br,0.5
C=C(Br)CCOC(C)=O,1.3
C=CC(C)(Br)OC(C)=O,3.2
C=C1OCCC(C)(Br)O1,13.7